Easiest reactions found, calculated (gas phase, no zero-point energy; products apart; ±0.6 kcal/mol)

reactant: C=C1CN(OCO)CO1
product: C=C1CN(O)CO1.C=O
barrier: 55.0 kcal/mol
reaction energy: 18.3 kcal/mol

reactant: C=C1CN(OCO)CO1
product: C=C1C=NCO1.OCO
barrier: 68.5 kcal/mol
reaction energy: -26.7 kcal/mol

reactant: C=C1CN(OCO)CO1
product: C=C=CN(CO)OCO
barrier: 91.8 kcal/mol
reaction energy: 23.9 kcal/mol